Lowest calculated barriers found (gas phase, no zero-point energy)

reaction, barrier, reaction energy (kcal/mol)
N=C1C=C=C(C(=O)CO)S[SiH2]1 >> N=C1C=CC2(OCC2=O)S[SiH2]1  33 ± 2  -12 ± 1
N=C1C=C=C(C(=O)CO)S[SiH2]1 >> N=C1C=C=C(C(O)C=O)S[SiH2]1  49 ± 1  5 ± 1
N=C1C=C=C(C(=O)CO)S[SiH2]1 >> NC1=C=C=C(C(=O)CO)S[SiH2]1  61 ± 1  10 ± 1
N=C1C=C=C(C(=O)CO)S[SiH2]1 >> N=C1C=C/C(=C(\[O-])CO)[S+]=[SiH]1  68 ± 2  -7 ± 1